Easiest reactions found, calculated (gas phase, electronic energies; products apart; ±3 kJ/mol)

From CN(C)C(S)(Br)CO
  Br.CN(C)C(=S)CO   Ea = 43 kJ/mol   reaction energy 6 kJ/mol  (loss of hydrogen bromide)
  C[NH+](C)C([S-])(Br)CO   Ea = 117 kJ/mol   reaction energy 44 kJ/mol  ([1,3] hydrogen shift)
  CN(Br)C(C)(S)CO   Ea = 320 kJ/mol   reaction energy 72 kJ/mol

---

From C=C1CO[SiH2]N1OCCl
  CC1=N[SiH2]OC1.O=CCl   Ea = 107 kJ/mol   reaction energy -164 kJ/mol
  [O-][N+]1=C(CCCl)CO[SiH2]1   Ea = 232 kJ/mol   reaction energy -44 kJ/mol  ([1,4] shift of a group)
  ClCO/N=C1/CO[SiH2]C1   Ea = 252 kJ/mol   reaction energy -2 kJ/mol  ([1,3] shift of a group)